Calculated reactions, lowest barriers found (gas phase, no zero-point energy; relative to the pair in contact; products in contact; ±0.9 kcal/mol)

# C#CC/C=C/[N+](=O)[O-].[Br-]

| product | barrier (kcal/mol) | reaction energy (kcal/mol) |
|---|---|---|
| C#CC/C=C\Br.O=N[O-] | 47.4 | +24.1 |

# CC#C/C=C\[N+](=O)[O-].[Br-]

| product | barrier (kcal/mol) | reaction energy (kcal/mol) |
|---|---|---|
| CC#C/C=C/Br.O=N[O-] | 51.5 | +20.6 |

# O=[N+]([O-])/C=C/c1ccc(C(F)(F)F)cc1.[Br-]

| product | barrier (kcal/mol) | reaction energy (kcal/mol) |
|---|---|---|
| FC(F)(F)c1ccc(/C=C\Br)cc1.O=N[O-] | 51.4 | +22.6 |

# N#Cc1ccc(/C=C/[N+](=O)[O-])cc1.[Br-]

| product | barrier (kcal/mol) | reaction energy (kcal/mol) |
|---|---|---|
| N#Cc1ccc(/C(Br)=C/N([O-])O)cc1 | 38.5 | +34.1 |